Lowest calculated barriers found (electronic energies, gas phase; products apart; from a machine-learned potential, ±0.5 kcal/mol)

product, barrier, reaction energy (kcal/mol)

# CNC(=S)C(C)C
C/N=C(/S)C(C)C	39.2	15.3  ([1,3] hydrogen shift)
CNC(S)=C(C)C	62.6	20.5  ([1,3] hydrogen shift)
CSC(=N)C(C)C	69.3	6.3  ([1,3] shift of a group)
C[NH2+]C([S-])=C(C)C	77.4	35.4  ([1,3] hydrogen shift)
CCC.CN=C=S	88.4	17.9
CC(C)C1=NCS1.[H][H]	102.3	43.2  (loss of hydrogen)